Calculated start, saddle point and product (electronic energies, gas phase; from a machine-learned potential, ±4 kJ/mol)

O=C1NC(=O)C(c2ccc(F)cc2)N1 → O=C1N=C(O)NC1c1ccc(F)cc1 ([1,3] hydrogen shift)

Reactant (Å):
O 1.2 3.2 2.3
C 1.0 2.5 1.3
N -0.2 1.9 1.0
C -0.1 1.2 -0.3
C 1.3 1.5 -0.7
O 1.9 1.1 -1.7
N 1.9 2.2 0.3
C -0.5 -0.2 -0.2
C -0.9 -0.9 -1.4
C -1.2 -2.3 -1.4
C -1.0 -2.9 -0.2
F -1.2 -4.3 -0.2
C -0.6 -2.3 1.0
C -0.3 -1.0 0.9
H -1.0 2.1 1.5
H -0.8 1.7 -1.1
H 2.8 2.5 0.3
H -1.0 -0.3 -2.3
H -1.5 -2.8 -2.3
H -0.4 -2.9 1.9
H 0.1 -0.5 1.8

Transition state (Å), 230 kJ/mol above it:
O 1.5 3.2 2.1
C 1.0 2.4 1.2
N -0.2 1.9 0.9
C -0.1 1.2 -0.3
C 1.4 1.4 -0.8
O 1.8 1.0 -1.8
N 1.9 2.2 0.2
C -0.5 -0.3 -0.3
C -0.9 -0.9 -1.4
C -1.2 -2.3 -1.4
C -1.0 -3.0 -0.2
F -1.3 -4.3 -0.2
C -0.6 -2.3 0.9
C -0.3 -1.0 0.9
H -1.0 2.1 1.5
H -0.8 1.7 -1.1
H 2.5 2.9 1.2
H -1.0 -0.4 -2.3
H -1.5 -2.8 -2.3
H -0.4 -2.9 1.8
H 0.1 -0.5 1.8

Product (Å), at 75 kJ/mol:
O 1.5 3.2 2.0
C 1.2 2.4 1.0
N 0.0 1.8 1.0
C -0.1 1.2 -0.3
C 1.3 1.4 -0.9
O 1.7 0.9 -1.9
N 2.1 2.2 0.0
C -0.5 -0.3 -0.3
C -0.9 -0.9 -1.4
C -1.2 -2.3 -1.4
C -1.1 -3.0 -0.2
F -1.3 -4.3 -0.2
C -0.6 -2.4 0.9
C -0.3 -1.0 0.9
H -0.8 2.2 1.4
H -0.8 1.7 -1.0
H 2.4 3.5 1.9
H -1.0 -0.4 -2.3
H -1.5 -2.8 -2.3
H -0.5 -3.0 1.8
H 0.0 -0.5 1.8

Changing bonds at start, saddle and product (Å; atoms numbered as listed): N7–H17 1.00, 1.34, 2.33; O1–H17 2.65, 1.35, 0.96